Isomers, calculated energies in kJ/mol (gas phase, electronic energies; best shapes found; ±2 kJ/mol)

| isomer | energy |
|---|---|
| CCC(C)(C)C=S | 0 |
| C/C=C(/C)CCS | 4 |
| C=C(CC)C(C)S | 7 |
| CCC(C)CC=S | 9 |
| C=C(CC)CCS | 13 |
| CC[C@@]1(C)C[C@H]1S | 33 |